Easiest reactions found, calculated (gas phase, no zero-point energy; products apart; ±0.5 kcal/mol)

**C=CC(C)(CC)CC=O**
  C=COC/C=C(/C)CC   reaction energy 14 kcal/mol; activation energy 46 kcal/mol  ([3,3] sigmatropic shift)
  C=COC/C=C(\C)CC   reaction energy 14 kcal/mol; activation energy 51 kcal/mol  ([3,3] sigmatropic shift)
  C=CC(=C)CC.C=CO   reaction energy 27 kcal/mol; activation energy 57 kcal/mol
  CCC1(C)C=COCC1   reaction energy -7 kcal/mol; activation energy 65 kcal/mol
  CC[C@@]1(C)C=CO[C@@H]1C   reaction energy -6 kcal/mol; activation energy 66 kcal/mol
  CC[C@@]1(C)C=CO[C@H]1C   reaction energy -6 kcal/mol; activation energy 67 kcal/mol
  C/C=C(/C)CC.C=C=O   reaction energy 18 kcal/mol; activation energy 67 kcal/mol  (loss of ketene)
  C=CC(C)(/C=C/O)CC   reaction energy 8 kcal/mol; activation energy 71 kcal/mol  ([1,3] hydrogen shift)